Computed reactions, easiest found (gas phase, electronic energies; products apart; closed-shell steps only)

reaction, barrier, reaction energy (kJ/mol)
CC[C@@]1(S)[C@@H](O)CN1C=N>>CC[C@@]1([S-])[C@@H](O)CN1C=[NH2+]  42 ± 3  22 ± 3
CC[C@@]1(S)[C@@H](O)CN1C=N>>CCC(=S)C(O)CNC=N  152 ± 3  -51 ± 3
CC[C@@]1(S)[C@@H](O)CN1C=N>>CCC(S)N(C=N)CC=O  338 ± 3  -31 ± 3
O=CC#CC(=O)Br>>O=CC1=C(Br)C1=O  138 ± 2  56 ± 2
O=CC#CC(=O)Br>>O=C=C=C(Br)C=O  169 ± 2  1 ± 2
O=CC#CC(=O)Br>>Br.O=C=C=C=C=O  203 ± 2  160 ± 9
O=CC#CC(=O)Br>>O=C=C=C=C(O)Br  272 ± 2  90 ± 2
O=CC#CC(=O)Br>>C#CC(=O)Br.[C-]#[O+]  307 ± 2  -10 ± 2
C=C(SN)C(C=O)B(C)N>>C=C1SN[C@@H](O)[C@@H]1B(C)N  161 ± 3  -22 ± 3
C=C(SN)C(C=O)B(C)N>>C[B-](=[NH2+])C1=C(SN)COC1  291 ± 3  3 ± 3
C=C(SN)C(C=O)B(C)N>>C#CSN.CB(N)/C=C\O  295 ± 3  198 ± 3
C=C(SN)C(C=O)B(C)N>>CB(N)C(C=O)C(C)=S=N  321 ± 3  59 ± 3
C=C(SN)C(C=O)B(C)N>>CB1NC[C@@H](SN)[C@H]1C=O  386 ± 3  -24 ± 3
CNCC(C)(/C=C(\C)O)ON>>C.CNCC(C)(C=C=O)ON  390 ± 3  52 ± 3
CNCC(C)(/C=C(\C)O)ON>>C/C(O)=C\C(C)ON.C=NC  432 ± 3  76 ± 3